Easiest reactions found, calculated (gas phase, electronic energies; reactants and products apart; closed-shell steps only; machine-learned potential)

Reactant: CC/C(C)=C\C([SiH3])CC
Product: C=C.CCC(C)/C=C/[SiH3]
Barrier: 60.1 ± 0.6 kcal/mol
Reaction energy: 26.8 ± 0.6 kcal/mol

Reactant: CC/C(C)=C\C([SiH3])CC
Product: C=C.CCC(C)/C=C\[SiH3]
Barrier: 65.1 ± 0.6 kcal/mol
Reaction energy: 27.4 ± 0.6 kcal/mol


Reactant: FC/C=C/C=[O+]\[B-](F)(F)F
Product: FCC(F)/C=C\OB(F)F
Barrier: 28.3 ± 0.7 kcal/mol
Reaction energy: 13.0 ± 0.7 kcal/mol


Reactant: C1=NSC2SCCC=12
Product: N#C[C@]12CCS[C@H]1S2
Barrier: 6.4 ± 2.1 kcal/mol
Reaction energy: -67.9 ± 2.1 kcal/mol

Reactant: C1=NSC2SCCC=12
Product: N#CC1=C(S)SCC1
Barrier: 6.5 ± 2.1 kcal/mol
Reaction energy: -72.0 ± 2.1 kcal/mol


Reactant: C=C1NCC1=N.F/C=C\C1CS1
Product: F[C@H]1NC2=C(C[C@H]1[C@@H]1CS1)NC2
Barrier: 36.1 ± 0.9 kcal/mol
Reaction energy: -34.6 ± 0.8 kcal/mol